Calculated reaction energies (gas phase, no zero-point energy; reactants and products apart; closed-shell steps only; machine-learned potential)

{
 "reactant": "C1=CNC1.COCC(C)O",
 "reactions_kj_mol": [
  {
   "product": "COCC(C)OC1CNC1",
   "reaction_energy": -74,
   "error": 3,
   "type": "addition"
  }
 ]
}

{
 "reactant": "CC(Cl)[SiH2]CCF",
 "reactions_kj_mol": [
  {
   "product": "C=C.CC(Cl)[SiH2]F",
   "reaction_energy": -75,
   "error": 2,
   "type": "loss of ethylene"
  },
  {
   "product": "CC[SiH](Cl)CCF",
   "reaction_energy": -167,
   "error": 2
  },
  {
   "product": "C=C[SiH2]CCF.Cl",
   "reaction_energy": 82,
   "error": 2,
   "type": "loss of hydrogen chloride"
  },
  {
   "product": "CC(CCF)[SiH2]Cl",
   "reaction_energy": -122,
   "error": 2
  },
  {
   "product": "C=C[SiH2]C(C)Cl.F",
   "reaction_energy": 59,
   "error": 2,
   "type": "loss of hydrogen fluoride"
  },
  {
   "product": "C/C=[SiH]/CCF.Cl",
   "reaction_energy": 161,
   "error": 2,
   "type": "loss of hydrogen chloride"
  }
 ]
}

{
 "reactant": "C[C@H](OC(F)=C=O)[C@@H](C)PCl",
 "reactions_kj_mol": [
  {
   "product": "C[C@@H]1O[C@@](F)(C=O)P(Cl)[C@@H]1C",
   "reaction_energy": -176,
   "error": 3
  },
  {
   "product": "C=CC(C)PCl.O=CC(=O)F",
   "reaction_energy": -76,
   "error": 3
  }
 ]
}

{
 "reactant": "CNC#CO.FCCS",
 "reactions_kj_mol": [
  {
   "product": "CN[C]C(O)SCCF",
   "reaction_energy": -95,
   "error": 3,
   "type": "addition"
  },
  {
   "product": "CN=C=CO.FCCS",
   "reaction_energy": -68,
   "error": 3,
   "type": "hydrogen shift, carried by another molecule"
  },
  {
   "product": "CN(C#CO)CCF.S",
   "reaction_energy": 6,
   "error": 3
  }
 ]
}

{
 "reactant": "CC1CPC1=S.O/N=c1\\ccnns1",
 "reactions_kj_mol": [
  {
   "product": "C[C@@H]1CP[C@]12SN1N=C[C@H]2/C(=N\\O)S1",
   "reaction_energy": -74,
   "error": 4,
   "type": "[4+2] cycloaddition"
  },
  {
   "product": "CC(CP)C(=S)O/N=c1\\ccnns1",
   "reaction_energy": -71,
   "error": 4
  },
  {
   "product": "CC(C=S)CPO/N=c1\\ccnns1",
   "reaction_energy": -93,
   "error": 4
  },
  {
   "product": "C[C@@H]1CP[C@]1(S)N1N=C=C/C(=N\\O)S1",
   "reaction_energy": 111,
   "error": 4,
   "type": "addition"
  },
  {
   "product": "CCCPC(=S)O/N=c1\\ccnns1",
   "reaction_energy": -83,
   "error": 4
  }
 ]
}

{
 "reactant": "CC(C)=C1[SiH2]SN(C)C1=N",
 "reactions_kj_mol": [
  {
   "product": "C=C(C)C1=C(N)N(C)S[SiH2]1",
   "reaction_energy": 3,
   "error": 3,
   "type": "[1,5] hydrogen shift"
  },
  {
   "product": "CNS[SiH2]C(C#N)=C(C)C",
   "reaction_energy": -8,
   "error": 3
  },
  {
   "product": "C=NC(=N)C([SiH2]S)=C(C)C",
   "reaction_energy": -1,
   "error": 3
  },
  {
   "product": "C=C(C)[C@@]12N[C@@H]1N(C)S[SiH2]2",
   "reaction_energy": 110,
   "error": 3
  }
 ]
}

{
 "reactant": "CCSN.N=C(N)C(N)=O",
 "reactions_kj_mol": [
  {
   "product": "CCSNC(=O)C(=N)N.N",
   "reaction_energy": -4,
   "error": 3
  }
 ]
}

{
 "reactant": "CN(C)N(C)C(C)(C)C",
 "reactions_kj_mol": [
  {
   "product": "C.C=[N+]([C-](C)C)N(C)C",
   "reaction_energy": 189,
   "error": 3,
   "type": "loss of methane"
  }
 ]
}